Lowest calculated barriers found (gas phase, electronic energies; reactants and products apart; closed-shell steps only; ±3 kJ/mol)

**CPOC(=O)Cl.ClC1(Br)C=NC1**
→ CPO[C@@H](Cl)O[C@H]1N=C[C@]1(Cl)Br: ΔE 32 kJ/mol, barrier 253 kJ/mol

---

**NN1C=CC(=S)C1**
→ N/N=C/C=C1\CS1: ΔE 81 kJ/mol, barrier 170 kJ/mol
→ Nn1ccc(S)c1: ΔE -34 kJ/mol, barrier 224 kJ/mol
→ N.S=C1C=CN=C1: ΔE 0 kJ/mol, barrier 256 kJ/mol
→ S=C1CC2NN2C1: ΔE 60 kJ/mol, barrier 287 kJ/mol
→ NSC1=CC=NC1: ΔE -57 kJ/mol, barrier 312 kJ/mol

---

**COC(C)(C)C(C)C(=O)Br**
→ Br.COC(C)(C)C(C)=C=O: ΔE 114 kJ/mol, barrier 166 kJ/mol
→ C/C=C(\O)Br.C=C(C)OC: ΔE 155 kJ/mol, barrier 230 kJ/mol
→ C=C(C)C(C)C(=O)Br.CO: ΔE 70 kJ/mol, barrier 284 kJ/mol
→ COC(C)(C)C(Br)C(C)=O: ΔE 23 kJ/mol, barrier 332 kJ/mol
→ C[C@@H]1C(C)(C)OC[C@@]1(O)Br: ΔE -26 kJ/mol, barrier 334 kJ/mol
→ CO[C@@]1(C)C[C@](O)(Br)[C@H]1C: ΔE 69 kJ/mol, barrier 385 kJ/mol